Computed barriers and reaction energies (electronic energies, gas phase; products apart; ±0.5 kcal/mol)

C/C(=C/[NH2:1])[CH:2](C)[F:3]>>C/C(C=[NH:1])=[CH:2]\C.[FH:3]
broken N1–H4, C2–F3; formed F3–H4
barrier 25.9 kcal/mol; reaction energy +9.1 kcal/mol

C/C(=C/[NH2:1])[CH:2](C)[F:3]>>C/C(C=[NH:1])=[CH:2]/C.[FH:3]
broken N1–H4, C2–F3; formed F3–H4
barrier 32.3 kcal/mol; reaction energy +10.2 kcal/mol

CC(F)/[C:1](C)=C\[NH2:2]>>C[C@@H](F)[C@H:1](C)C=[NH:2]
broken N2–H3; formed C1–H3
barrier 70.1 kcal/mol; reaction energy -0.6 kcal/mol

C/C(=C/[NH2:1])[CH:2](F)[CH3:3]>>C/C(C=[NH:1])=[CH:2]\F.[CH4:3]
broken N1–H4, C2–C3; formed C3–H4
barrier 70.7 kcal/mol; reaction energy +17.9 kcal/mol